Calculated reactions, lowest barriers found (gas phase, electronic energies; products apart; machine-learned potential)

Reactions of C=CN(N)C#C/N=C/C

| product | barrier (kcal/mol) | reaction energy (kcal/mol) | kind |
|---|---|---|---|
| C=CN=C=C(N)/N=C/C | 48.0 ± 2.1 | -34.0 ± 0.7 | [1,3] shift of a group |

Reactions of C/N=C1\NC1PC

| product | barrier (kcal/mol) | reaction energy (kcal/mol) | kind |
|---|---|---|---|
| C/N=[C-]\[NH+]=C\PC | 48.2 ± 0.5 | 25.4 ± 0.5 | ring opening |

Reactions of C=C1OCC(N)=C(CS)C1Br

| product | barrier (kcal/mol) | reaction energy (kcal/mol) | kind |
|---|---|---|---|
| C=C1OCC(=N)C(=C)C1Br.S | 39.8 ± 0.8 | 22.9 ± 0.8 | loss of hydrogen sulfide |
| C[C@]12OCC(N)=C(CS1)[C@H]2Br | 46.7 ± 0.8 | 9.5 ± 0.8 |  |
| C=C1OC[C@H](N)[C@]2(CS2)[C@H]1Br | 71.7 ± 2.1 | 6.2 ± 0.8 |  |

Reactions of CC(CCO)/N=C/N

| product | barrier (kcal/mol) | reaction energy (kcal/mol) | kind |
|---|---|---|---|
| CC(CCO)NC=N | 47.0 ± 0.6 | 0.5 ± 0.6 | [1,3] hydrogen shift |
| C/C=N/CN.C=CO | 64.5 ± 0.6 | 32.6 ± 0.6 |  |
| C/C=N\CN.C=CO | 69.0 ± 0.6 | 34.4 ± 0.6 |  |
| C=CC(C)/N=C/N.O | 72.7 ± 0.6 | 13.7 ± 0.6 | loss of water |
| N.[C-]#[N+]C(C)CCO | 87.2 ± 0.6 | 22.8 ± 0.6 | loss of ammonia |
| C=O.CC(C)/N=C/N | 93.8 ± 0.6 | 19.3 ± 0.6 | loss of formaldehyde |

Reactions of CCOC(C)([SiH3])C(=O)CC

| product | barrier (kcal/mol) | reaction energy (kcal/mol) | kind |
|---|---|---|---|
| CCO/C(C)=C(\CC)O[SiH3] | 27.2 ± 0.8 | -13.3 ± 0.7 | [1,3] shift of a group |
| C=C([SiH3])C(=O)CC.CCO | 67.9 ± 0.7 | 11.8 ± 0.7 | loss of ethanol |
| C=C.CCC(=O)C(C)(O)[SiH3] | 68.7 ± 0.7 | 14.3 ± 0.7 | loss of ethylene |
| CCC=O.CCOC(C)=[SiH2] | 70.3 ± 0.7 | 47.8 ± 0.7 |  |
| C/C=C(\O)C(C)([SiH3])OCC | 73.0 ± 0.7 | 9.5 ± 0.7 | [1,3] hydrogen shift |
| C=C([SiH3])OCC.CCC=O | 82.6 ± 0.7 | 23.7 ± 0.7 |  |

Reactions of C[C@H](CO)[C@@H]1OCC1=S

| product | barrier (kcal/mol) | reaction energy (kcal/mol) | kind |
|---|---|---|---|
| C[C@@H]1CO[C@@]2(S)CO[C@@H]12 | 29.6 ± 0.6 | -8.4 ± 0.7 |  |
| C[C@H](CO)[C@@H]1O[C@@H]2S[C@H]12 | 48.0 ± 0.6 | 4.9 ± 0.6 |  |
| C/C=C\O.SC1=COC1 | 56.1 ± 0.6 | 31.2 ± 0.6 |  |
| C=CCO.SC1=COC1 | 56.3 ± 0.7 | 37.0 ± 0.6 |  |
| C[C@H](CO)[C@H]1S[C@@]12CO2 | 57.2 ± 0.6 | 10.3 ± 0.6 |  |
| C/C(=C/C(=S)CO)CO | 66.0 ± 0.6 | -14.0 ± 0.6 |  |
| C=C(C)C1OCC1=S.O | 73.2 ± 0.6 | 11.5 ± 0.6 | loss of water |

Reactions of CCC1=C(CC)C1F

| product | barrier (kcal/mol) | reaction energy (kcal/mol) | kind |
|---|---|---|---|
| C/C=C1C=C/1CC.F | 48.0 ± 0.6 | 24.6 ± 0.6 | loss of hydrogen fluoride |

Reactions of CCO/C(O)=C/PC=O

| product | barrier (kcal/mol) | reaction energy (kcal/mol) | kind |
|---|---|---|---|
| CCOC(=O)[C@H]1P[C@H]1O | 13.5 ± 0.6 | -15.4 ± 0.6 |  |
| CCO.O=C=CPC=O | 46.1 ± 0.6 | 16.1 ± 0.6 | loss of ethanol |
| CCO/C(O)=C/P=C/O | 47.8 ± 0.6 | 6.6 ± 0.6 | [1,3] hydrogen shift |
| C=O.CCOC(=O)C=P | 47.9 ± 0.7 | 10.5 ± 0.6 | loss of formaldehyde |